Loss of acetaldehyde: 12 computed examples (electronic energies, gas phase; products apart; closed-shell steps only; ±0.6 kcal/mol)

reaction energy in kcal/mol
- CC(C)C(=C=N)C(C)O → CC(C)C=C=N.CC=O: 14.9
- C/C(=C(\C)[C@@H](C)F)[C@@H](C)O → C/C=C(\C)C(C)F.CC=O: 12.6
- C=C(N)SC(C)O → CC(N)=S.CC=O: -0.8
- C[C@H](C(=N)CP)[C@@H](C)O → CC=O.CCC(=N)CP: 17.7
- CC(C)C(=C=N)C(C)O → CC(C)C#CN.CC=O: 26.5
- BC/C=C/C(=O)C(C)O → BCCC=C=O.CC=O: 24.8
- C=COC(C)(N)ON=S → CC(=N)ON=S.CC=O: 3.6
- CC/N=C/C(Cl)(Cl)C(C)O → CC/N=C/C(Cl)Cl.CC=O: 19.1
- C[C@@H](O)[C@](C)(Cl)[C@@H](C)F → CC=O.C[C@@H](F)[C@@H](C)Cl: 15.2
- CC/N=C/C(Cl)(Cl)C(C)O → CC=O.CCNC=C(Cl)Cl: 22.0
- CCO[C@@]1(O)C=C[C@@H]1C → CC1CC=C1O.CC=O: 7.0
- C=C(C)OC(C)ON=S → C=C(C)SN=O.CC=O: 4.7